Loss of acetylene: 9 computed examples (electronic energies, gas phase; products apart; closed-shell steps only)

barrier, reaction energy in eV
C=CC(C)C=C=N[SiH3] | C#C.C/C=C/C=N/[SiH3] | 3.32 ± 0.03 | +1.52 ± 0.02
C=CO/C(N)=C(/O)OC | C#C.COC(O)C(N)=O | 2.47 ± 0.03 | +0.10 ± 0.03
C=CC(C)C=C=N[SiH3] | C#C.C/C=C\C=N\[SiH3] | 3.37 ± 0.03 | +1.61 ± 0.02
C=CN1OCC/C1=N\C | C#C.CNC1=NOCC1 | 2.59 ± 0.03 | +1.29 ± 0.03
C#CC(=N)C(C)C | C#C.CC(C)=C=N | 4.09 ± 0.02 | +1.54 ± 0.02
C=CCC=C=C(C)CC | C#C.C=C/C=C(\C)CC | 2.88 ± 0.02 | +1.09 ± 0.02
C#CC(O)C#CC(C)C | C#C.CC(C)C#CC=O | 3.27 ± 0.02 | +0.56 ± 0.02
C#CCO/N=C(\OC)OC=C | C#C.C#CCONC(=O)OC | 2.41 ± 0.03 | +0.51 ± 0.03
C=CNC(=O)CC(F)CN=C | C#C.C=NCC(F)CC(=N)O | 3.28 ± 0.03 | +2.15 ± 0.03